Computed activation energies (gas phase, electronic energies; relative to separate molecules; closed-shell steps only; from a machine-learned potential)

# C[C@H]1C[C@@H]1C
* C/C=C/CC, barrier 300 ± 8 kJ/mol
* C=C(C)CC, barrier 301 ± 9 kJ/mol
* C=CCCC, barrier 318 ± 8 kJ/mol
* C=CC(C)C, barrier 330 ± 8 kJ/mol

# C=CC1CC1=O.C=CCSP
* O=C1CC=CCCC1CSP, barrier 125 ± 3 kJ/mol
* C[C@H](C/C=C/SP)[C@H]1CC1=O, barrier 146 ± 3 kJ/mol  (addition)
* O=C1C/C1=C/CCCCSP, barrier 152 ± 3 kJ/mol  (addition)
* CC(C/C=C1\CC1=O)CSP, barrier 158 ± 3 kJ/mol  (addition)
* C[C@H](C/C=C/SP)[C@@H]1CC1=O, barrier 161 ± 3 kJ/mol  (addition)
* CC(C/C=C1/CC1=O)CSP, barrier 163 ± 3 kJ/mol  (addition)
* C=CCSPCCC1CC1=O, barrier 260 ± 3 kJ/mol  (addition)